Loss of carbon monoxide, calculated reaction energy and barrier (electronic energies, gas phase; products apart, ions in contact; closed-shell steps only)

reaction energy, barrier in kcal/mol
CC(C)=C(Br)C#COC=O | CC(C)=C(Br)C#CO.[C-]#[O+] | 4.9 ± 0.7 | 52.6 ± 0.7
C=C(C)C(=N)NC=O | C=C(C)C(=N)N.[C-]#[O+] | 8.7 ± 0.6 | 56.7 ± 0.6
C[C@]1(C(=S)C=O)C[C@@H]1Br | C[C@]1([C]S)C[C@@H]1Br.[C-]#[O+] | 44.0 ± 0.6 | 58.0 ± 0.6
CNC1CO[SiH2]C1=O | C/N=C/CO[SiH3].[C-]#[O+] | 11.6 ± 0.6 | 61.6 ± 0.6
CNC1CO[SiH2]C1=O | C/N=C\CO[SiH3].[C-]#[O+] | 14.8 ± 0.6 | 66.7 ± 0.7
C[S+](C(=O)CC#N)C(C)(C)C | C[S+](CC#N)C(C)(C)C.[C-]#[O+] | -2.3 ± 0.8 | 76.9 ± 2.1
O=Cc1cccc(CBr)c1 | BrCc1ccccc1.[C-]#[O+] | 3.4 ± 0.7 | 90.5 ± 0.8
O=CC1=C(Br)C(F)CC1 | FC1CCC=C1Br.[C-]#[O+] | 3.0 ± 0.6 | 91.9 ± 0.7